Computed reactions, easiest found (electronic energies, gas phase; reactants and products apart; from a machine-learned potential, ±0.8 kcal/mol)

Start: O=P(O)(O)O.OOCC1CC1

| product | barrier (kcal/mol) | reaction energy (kcal/mol) | kind |
|---|---|---|---|
| OP(O)(O)(O)OOCC1CC1 | 21.0 | -1.9 | addition |
| C1=COCC1.O.O=P(O)(O)O | 37.6 | -62.6 | loss of water |
| O.O=P(O)(O)OOCC1CC1 | 50.9 | 2.0 |  |
| OOP(O)(O)(O)OCC1CC1 | 57.7 | 6.1 |  |

Start: ClC1=C2CC12Br.NC1=C(S)CS1

| product | barrier (kcal/mol) | reaction energy (kcal/mol) | kind |
|---|---|---|---|
| NC1=C(SC2CC(Br)=C2Cl)CS1 | -1.4 | -72.9 |  |